Calculated barriers (gas phase, no zero-point energy; closed-shell steps only; from a machine-learned potential)

# COC(=O)c1ncoc1C
→ COC(=O)[C@@]12C[C@@H]1OC=N2: barrier 80.4 ± 2.1 kcal/mol
→ CC12COC(=O)C1=NCO2: barrier 94.2 ± 0.7 kcal/mol
→ C=C1OCN=C1C(=O)OC: barrier 94.7 ± 0.7 kcal/mol  ([1,5] hydrogen shift)
→ C=O.Cc1ocnc1[C]O: barrier 101.1 ± 0.7 kcal/mol  (loss of formaldehyde)


# C[C@@H](ON)[C@@](C)(Cl)COCS
→ C=S.C[C@@H](ON)[C@@](C)(Cl)CO: barrier 42.6 ± 0.8 kcal/mol
→ C/C(COCS)=C(\C)ON.Cl: barrier 55.8 ± 0.8 kcal/mol  (loss of hydrogen chloride)
→ C/C(=C/OCS)C(C)ON.Cl: barrier 56.6 ± 0.8 kcal/mol  (loss of hydrogen chloride)
→ C=O.C[C@@H](ON)[C@@](C)(Cl)CS: barrier 78.8 ± 0.8 kcal/mol  (loss of formaldehyde)